Easiest reactions found, calculated (gas phase, no zero-point energy; relative to the pair in contact; products in contact; closed-shell steps only; machine-learned potential, ±0.7 kcal/mol)

# COC(=O)CC(C)(C)C.[Cl-]
1. CO/C([O-])=C/C(C)(C)C.Cl; Ea = 86.0 kcal/mol, reaction energy 47.2 kcal/mol